Calculated reaction energies (gas phase, no zero-point energy; reactants and products apart)

# C/N=C1\CC=C(N)CO1

| product | reaction energy (kcal/mol) |
|---|---|
| C=CC(=C)N.CN=C=O | 5.4 ± 0.6 |
| C[N-]C1=CCC(=[NH2+])CO1 | 55.5 ± 2.1 |
| C/N=C1\CCC(=N)CO1 | -1.4 ± 0.6 |

# CCC=C=C(O)O

| product | reaction energy (kcal/mol) |
|---|---|
| CC/C=C\C(=O)O | -43.9 ± 0.3 |
| CCC=C=C=O.O | 6.0 ± 0.3 |
| CC/C=C/C(=O)O | -45.7 ± 0.3 |
| C#CC(O)O.C=C | 28.8 ± 0.3 |
| C#CC(=O)O.CC | -0.9 ± 0.3 |
| CCC(O)C#CO | 11.7 ± 0.3 |

# CCC(=C=C(F)Br)N=N

| product | reaction energy (kcal/mol) |
|---|---|
| CCC#CC(F)Br.N#N | -57.0 ± 0.6 |
| CCC(/C=C(/F)Br)=[N+]=[N-] | -23.1 ± 0.6 |
| CCC1=NN/C1=C(\F)Br | -11.2 ± 0.6 |

# C[SiH2]C(=O)Br.[O-]C#CC1=C=CN=[S+]1

| product | reaction energy (kcal/mol) |
|---|---|
| C[Si@@H](C(=O)Br)[C@H]1C=NSC1=C=C=O | -92.5 ± 2.2 |
| C[SiH](C(=O)Br)C(=C=O)c1ccns1 | -124.8 ± 2.2 |